Isomers, calculated energies in eV (gas phase, no zero-point energy; best shapes found; from a machine-learned potential)

C=C1CC(=S)C=N1 < C1=N[C@@]23CS[C@]12C3 < C1=C2CC(=CN2)S1
0.00, 2.87 ± 0.02, 4.64 ± 0.09

CC1(S)CN=NC1 < CC1CN=NCS1 < C=C1CNNCS1 < C/N=N/CC(C)=S < C=NNCC(C)=S < C=NN/C=C(\C)S < C=C(C)SCN=N
0.00, 0.31 ± 0.02, 0.45 ± 0.02, 0.68 ± 0.02, 0.69 ± 0.02, 0.74 ± 0.02, 0.80 ± 0.02

CC1=NOC(C)CN1 < C/C=C\N/C(C)=N/O < C/C=N/OC(C)C=N < C/C=C\NC(C)N=O < C/C=C\[N-]C(C)[NH+]=O
0.00, 0.44 ± 0.02, 0.79 ± 0.02, 1.37 ± 0.02, 2.40 ± 0.09

COP(=O)(O)OCS(C)=O < COP(=O)(O)O[CH-][S+](C)O < [CH2-][S+](O)COP(=O)(O)OC < COP1(O)(O)CS(=O)CO1 < [CH2-][S+]1COP(O)(O)(OC)O1 < COP1(=O)OCS(C)(O)O1
0.00, 1.25 ± 0.03, 1.32 ± 0.03, 1.37 ± 0.03, 1.55 ± 0.03, 2.18 ± 0.03